Loss of hydrogen bromide, calculated (electronic energies, gas phase; products apart; closed-shell steps only; from a machine-learned potential, ±0.6 kcal/mol)

barrier, reaction energy in kcal/mol
C[C@H]1CN[C@@]1(O)Br>>Br.CC1CNC1=O  7  -4
C=C1[C@](C)(O)C[C@]1(O)Br>>Br.C=C1C(=O)CC1(C)O  28  9
O[C@H](F)C1=C[C@H]1Br>>Br.OC(F)=C1C=C1  39  37
S/C(Br)=C/N=C1NN1>>Br.S=C=CN=C1NN1  50  22
OC(Cl)CBr>>Br.ClC1CO1  82  36
C[C@H](CP)[C@](C)(Br)PCO>>Br.C/C(CP)=C(\C)PCO  47  16